Loss of ammonia, calculated reaction energy and barrier (gas phase, electronic energies; products apart; closed-shell steps only; from a machine-learned potential, ±0.6 kcal/mol)

reaction energy, barrier in kcal/mol
NC1(N)CCCN1>>N.NC1=NCCC1  +1.3  57.0
CC(N)(Cl)/C=C/S>>C/C(Cl)=C/C=S.N  +14.4  59.5
NCC(N)N(N)CCC(=O)F>>N.NCC(N)/N=C/CC(=O)F  -11.2  78.6
C#CC(C)(N)N=C=C>>C#CC(=C)N=C=C.N  +15.4  74.2
CC(N)(O)C(=O)CON>>CC(N)(O)C(=O)C=O.N  -24.8  56.5
CC(N)(O)C(=O)CON>>CC(=O)C(=O)CON.N  +12.4  43.7
NNC/C(O)=C\O>>N.N=C/C(O)=C\O  -17.4  65.5
CC([C@H](C)N)[C@H](C)N>>C=C[C@@H](C)[C@H](C)N.N  +14.9  71.9
NC1(N)CCCN1>>N.N=C1CCCN1  +3.1  55.4
C[C@](O)(CF)[C@H](N)CF>>CC(O)(/C=C\F)CF.N  +18.2  73.3
CCCCC(N)(O)CC>>CCCCC(=O)CC.N  +5.5  40.9
NC(O)c1ccccc1>>N.O=Cc1ccccc1  +6.2  40.0